Isomers, calculated energies in kcal/mol (gas phase, electronic energies; best shapes found)

C=NC(C)(F)CCl < C=NCC(C)(F)Cl < C=NCC(F)CCl
0.0, 3.3 ± 0.5, 8.5 ± 0.5

---

C=CC(=S)[C@@H](C(C)C)[C@@H](N)O < C=C=C(S)[C@@H](C(C)C)[C@@H](N)O < CC1=C([C@@H](C(C)C)[C@@H](N)O)S1
0.0, 15.7 ± 0.8, 19.8 ± 0.8

---

C[C@@H]1C=N[C@H](CCO)O1 < C=CC(NC=O)OCC < CCOC1CCOC=N1 < C=NC(CC=O)OCC
0.0, 2.6 ± 0.6, 2.8 ± 0.6, 18.4 ± 0.6

---

CCCCC(=S)N(C)C < CN(C)C1(S)CCCC1 < C=C(CCCS)N(C)C < C[NH+](C)C1([S-])CCCC1
0.0, 3.0 ± 0.6, 16.9 ± 0.6, 21.3 ± 0.6

---

C#C/C(=C\C(C)F)ON=C=C < C=C=NOC(=C=CF)/C=C\C < C=C=NO/C(C#CF)=C/CC
0.0, 5.3 ± 0.8, 18.8 ± 0.8

---

O=CC(F)F < OC=C(F)F < FC1(F)CO1 < F[C@@H]1O[C@H]1F
0.0, 12.1 ± 0.4, 12.6 ± 0.3, 15.8 ± 0.3

---

CNC1=NCOCCC1 < C/N=C(\C=C\CO)NC < C/N=C(\C=C/CO)NC < C=N/C(=C\CCO)NC
0.0, 14.1 ± 0.6, 15.0 ± 0.6, 19.6 ± 0.6

---

C=C=C/C(=C/CN)CC < CCC1(CC=N)C=C1C < CCC1(/C=C/N)C=C1C < CC[C@]12[C@@H]3[C@H](N)[C@H]1[C@@]32C
0.0, 10.6 ± 0.6, 11.8 ± 0.6, 23.0 ± 0.6

---

CC1NC(=O)C=C1O < CC1N=C(O)CC1=O < CC1NC(O)=CC1=O < CC1N=C(O)C=C1O < Cn1cc(O)cc1O < CC1=NC(O)=CC1O < CC/N=C(/O)C=C=O < CC1(O)C=NC(O)=C1
0.0, 4.6 ± 0.6, 6.5 ± 0.6, 11.3 ± 0.6, 23.3 ± 0.6, 23.7 ± 0.6, 25.8 ± 0.6, 26.9 ± 0.6

---

CC(C)(C)C(=O)/C=N/O < CC(C)(C)C(=O)/C=[NH+]/[O-] < CC(C)(C)C(=O)CN=O < CC(C)(C)C(O)=C=NO
0.0, 5.0 ± 0.6, 17.6 ± 0.6, 27.3 ± 0.6